Calculated relative energies of isomers, kcal/mol (gas phase, no zero-point energy; best shapes found)

C[C@H]1CC=C([C@@H](C)[SiH3])O1  0.0
C=C[C@H](C)C(=O)[C@H](C)[SiH3]  1.9 ± 0.6
C=CO/C(=C\C)C(C)[SiH3]  22.2 ± 0.6
C=C[C@]1([C@H](C)[SiH3])O[C@@H]1C  25.3 ± 0.6
C[C@H]([SiH3])[C-]1[O+]=CC[C@H]1C  51.5 ± 2.1

CC1=NC(C=O)=CCN1  0.0
CC1=NCCC(C=O)=N1  2.9 ± 0.6
CC1=NC(C=O)CC=N1  5.6 ± 0.6
C=C1N=C(C=O)CCN1  8.2 ± 0.6
CC1=N[C@]2(C=O)C[C@@H]2N1  10.8 ± 0.6
C=N/C(C)=N\C(=C)C=O  25.3 ± 0.6